Loss of methane, calculated (electronic energies, gas phase; products apart; closed-shell steps only; machine-learned potential, ±0.7 kcal/mol)

reaction energy, barrier in kcal/mol
CP1C=CC2CC(O)=C2C1 | C.OC1=C2CP=CC=C2C1 | 19.4 | 74.5
C/C(SN)=C(\O)C(C)(C)F | C.CC(C)(F)C([O-])=C=[S+]N | 43.1 | 75.1
C/N=C(\C)NC(C)(N)SC | C.C/N=C(C)/N=C(\N)SC | 3.2 | 77.5
C[C@@H](C#N)C[C@](C)(N)O | C.CC(C#N)CC(N)=O | -4.3 | 79.6
CNC[Si](C)(C)N | C.C=[Si](N)CNC | 50.7 | 88.6
CCC(C=C=O)(CC)C(C)O | C.CCC(C=O)(C=C=O)CC | 10.1 | 89.1